Calculated barriers for different R in [R]C=CC(=O)OC with nitrone ([3+2] cycloaddition) (gas phase, electronic energies; relative to separate molecules; lowest routes found; ±0.9 kcal/mol)

R = isopropyl: C=[N+](C)[O-].COC(=O)/C=C/C(C)C → COC(=O)[C@@H]1CN(C)O[C@H]1C(C)C

| R | barrier (kcal/mol) | reaction energy (kcal/mol) |
|---|---|---|
| aminomethyl | 8 | -31 |
| propynyl | 9 | -25 |
| ethyl | 10 | -31 |
| bromo | 11 | -33 |
| isopropyl | 12 | -30 |